Lowest calculated barriers found (gas phase, electronic energies; reactants and products apart; closed-shell steps only; machine-learned potential)

From CCS/C(O)=C\CCl

| product | barrier (kJ/mol) | reaction energy (kJ/mol) |
|---|---|---|
| C=CC(=O)SCC.Cl | 148 ± 2 | -4 ± 2 |
| C=C.OC(=S)CCCl | 172 ± 2 | 47 ± 2 |
| CCS.O=C=CCCl | 182 ± 2 | 73 ± 2 |
| CCSC(=O)CCCl | 200 ± 2 | -82 ± 2 |
| C=C.O/C(S)=C/CCl | 296 ± 9 | 110 ± 2 |


From CO[C@@H]1S[C@]1(C)SS

| product | barrier (kJ/mol) | reaction energy (kJ/mol) |
|---|---|---|
| CO/C=C(/C)S[SH]=S | 171 ± 2 | 70 ± 2 |


From C#CN(C)C(C)CC

| product | barrier (kJ/mol) | reaction energy (kJ/mol) |
|---|---|---|
| C=C=NC.C=CCC | 219 ± 2 | 29 ± 2 |
| C[C@@H]1C[C]N(C)[C@H]1C | 231 ± 3 | -42 ± 2 |
| C#CNC.C/C=C\C | 321 ± 2 | 90 ± 2 |


From BrCC1CN1.O=C1NCN1

| product | barrier (kJ/mol) | reaction energy (kJ/mol) |
|---|---|---|
| BrCC1CN1.NCN=C=O | 119 ± 3 | -27 ± 3 |
| NCNC(=O)N1CC1CBr | 169 ± 3 | -123 ± 3 |


From CC(C)OP(Cl)CN

| product | barrier (kJ/mol) | reaction energy (kJ/mol) |
|---|---|---|
| CC(C)O/P=C/N.Cl | 243 ± 2 | 167 ± 2 |
| C=CC.NCP(O)Cl | 263 ± 2 | 63 ± 2 |
| CC(C)=O.NCPCl | 273 ± 2 | 118 ± 2 |


From CC#CC1CS1.FC/C=N\C=S

| product | barrier (kJ/mol) | reaction energy (kJ/mol) |
|---|---|---|
| CC1=C([C@@H]2CS2)SC=N[C@@H]1CF | 64 ± 4 | -248 ± 4 |
| CC1=C([C@@H]2CS2)[C@@H](CF)N=CS1 | 81 ± 4 | -248 ± 4 |